Partners for FCCBr: lowest calculated barriers found (gas phase, electronic energies; relative to separate molecules; products apart, ions in contact; closed-shell steps only)

| partner | products | barrier (kcal/mol) | reaction energy (kcal/mol) |
|---|---|---|---|
| hydrogen chloride | ClCCBr.F | 42.4 ± 0.4 | -6.5 ± 0.3 |
| boron trifluoride | C=CBr.F.FB(F)F | 38.0 ± 0.6 | 14.3 ± 0.6 |
| methylborane | CBC(Br)CF.[H][H] | 24.4 ± 0.4 | -0.5 ± 0.4 |
| performic acid | OOC(Br)OCCF | 62.7 ± 0.6 | 8.5 ± 0.6 |
| hydrazine | N[NH2+]CCF.[Br-] | 49.3 ± 0.5 | -16.1 ± 0.5 |
| cyclopentadiene | FC[C@H](Br)[C@H]1C=CCC1 | 51.0 ± 0.6 | -20.9 ± 0.6 |
| isoprene | CC(C)=CCC(Br)CF | 54.6 ± 2.1 | -23.9 ± 0.6 |
| N,N-dimethylvinylamine | C[C@H]([C@H](Br)CF)N(C)C | 49.3 ± 0.6 | -18.6 ± 0.6 |
| methylenetrimethylphosphorane | CP(C)(C)(C)C(Br)CF | 21.6 ± 0.6 | 0.4 ± 0.7 |
| methanol | Br.COCCF | 51.8 ± 0.5 | 4.6 ± 0.4 |